Computed reactions, easiest found (gas phase, no zero-point energy; relative to separate molecules; machine-learned potential, ±0.8 kcal/mol)

reaction, barrier, reaction energy (kcal/mol)
C/C=C/C(N)P.C=C1[C@@H]2O[C@]12C >> C=C[C@@H]([C@@H](N)P)[C@]1(C)[C@@H]2O[C@@]21C  40.9  -31.6
C/C=C/C(N)P.C=C1[C@@H]2O[C@]12C >> C=C1[C@@H]2O[C@]12C[C@@H](C)C[C@@H](N)P  86.4  -21.9